Computed reactions, easiest found (electronic energies, gas phase; reactants and products apart; from a machine-learned potential)

# C#CCCCCC=N

| product | barrier (kcal/mol) | reaction energy (kcal/mol) |
|---|---|---|
| NC1C=C=CCCC1 | 46 ± 1 | -1 ± 1 |
| C=C=C.C=CCC=N | 60 ± 1 | 25 ± 1 |
| C=C1CC1CCC=N | 105 ± 1 | 5 ± 1 |
| C#CCCCC.C#N | 108 ± 2 | 9 ± 1 |
| C#C.C=CCCC=N | 114 ± 1 | 28 ± 1 |

# CC(=S)OCS.CCNP(C)O

| product | barrier (kcal/mol) | reaction energy (kcal/mol) |
|---|---|---|
| CCN(C(C)=S)P(C)O.OCS | 46 ± 1 | -3 ± 1 |
| CC(=S)C(C)NP(C)O.OCS | 81 ± 1 | 4 ± 1 |

# C=C(Cl)C(C)=S.CC1(C=N)C=N1

| product | barrier (kcal/mol) | reaction energy (kcal/mol) |
|---|---|---|
| CC1=C(Cl)CN[C@@H]([C@@]2(C)C=N2)S1 | 9 ± 1 | -34 ± 1 |
| CC1=C(Cl)C[C@@H]([C@]2(C)C=N2)NS1 | 17 ± 1 | -30 ± 1 |